Loss of ethane, calculated (electronic energies, gas phase; products apart; closed-shell steps only; machine-learned potential, ±3 kJ/mol)

barrier, reaction energy in kJ/mol
CCC/C(CF)=C(\N)OC=O → C=C(CF)C(=N)OC=O.CC: 296, +73
C=CC(O)(CC)CF → C=CC(=O)CF.CC: 361, +51
CCOC(=O)C(N)(O)CC → CC.CCOC(=O)C(=N)O: 430, +56
CCC(O)(C=N)C(C)C → CC.CC(C)C(=O)C=N: 373, +57
C=C[C@@](O)(CC)[C@](C)(F)OC → C=CC(=O)C(C)(F)OC.CC: 399, +56
CCOC(N)CC → CC.CCOC=N: 416, +46